Easiest reactions found, calculated (electronic energies, gas phase; relative to separate molecules; ±3 kJ/mol)

Reactant: C=CNNON.NCC1=CC1
Product: NC[C@@H]1C[C@H]1C/C=N/NON
Barrier: 80 kJ/mol
Reaction energy: -221 kJ/mol